Reactions found by calculation (gas phase, electronic energies; relative to separate molecules; machine-learned potential, ±0.9 kcal/mol)

C1=C2CC[NH:3]C12.C1SC1C[CH:2]=[CH2:1]>>C1=C2CC[N:3]([C@@H:2](C[C@@H]3CS3)[CH3:1])[C@@H]12
broken N3–H4; formed C1–H4, C2–N3
activation energy 49.0 kcal/mol, reaction energy -22.8 kcal/mol